Reactions found by calculation (gas phase, electronic energies; products apart; closed-shell steps only; machine-learned potential)

reactant: Fc1ccc([N:3]2CC[CH2:1][O:2]2)[cH:4]c1
product: FC1=C[CH2:4]/C(=[N:3]/CC[CH:1]=[O:2])C=C1
bonds: broken C1–H5, O2–N3; formed C4–H5
barrier: 61.5 ± 2.2 kcal/mol
reaction energy: -7.2 ± 0.8 kcal/mol

reactant: Fc1cc[c:4]([N:3]2CC[CH2:1][O:2]2)[cH:5]c1
product: FC1=C[C@H:5]2[N:3](CC[CH:1]=[O:2])[C@H:4]2C=C1
bonds: broken C1–H6, O2–N3; formed N3–C5, C4–H6
barrier: 75.5 ± 2.2 kcal/mol
reaction energy: 9.0 ± 0.8 kcal/mol

reactant: CP(C)[N:2]1CCC[O:1]1
product: CP(C)#[N+:2]CCC[O-:1]
bonds: broken O1–N2
barrier: 43.3 ± 2.1 kcal/mol
reaction energy: 40.1 ± 2.1 kcal/mol

reactant: CP(C)[N:3]1C[CH2:4][CH2:1][O:2]1
product: CP(C)[NH+:3](C[CH:4]=[CH2:1])[O-:2]
bonds: broken C1–O2, C4–H5; formed N3–H5
barrier: 75.8 ± 0.6 kcal/mol
reaction energy: 26.2 ± 0.6 kcal/mol

reactant: CP(C)[N:2]1CC[CH2:1]O1
product: CP(C)[NH+:2]1CC[CH-:1]O1
bonds: broken C1–H3; formed N2–H3
barrier: 77.3 ± 0.6 kcal/mol
reaction energy: 76.2 ± 0.6 kcal/mol

reactant: C1C[O:1][N:2]([CH2:3][CH2:4][OH:5])C1
product: C(C[OH:1])C[N:2]=[CH2:3].[CH2:4]=[O:5]
bonds: broken O1–N2, C3–C4, O5–H6; formed O1–H6
barrier: 50.5 ± 0.6 kcal/mol
reaction energy: -3.7 ± 0.6 kcal/mol

reactant: C1CON([CH2:1][CH2:2][OH:3])C1
product: C1CON([CH:1]=[CH2:2])C1.[OH2:3]
bonds: broken C1–H4, C2–O3; formed O3–H4
barrier: 73.9 ± 0.6 kcal/mol
reaction energy: 12.3 ± 0.6 kcal/mol

reactant: C1CC1[N:3]1[O:2][CH2:1][CH2:5][CH2:4]1
product: C1CC1[NH:3][CH:4]=[CH2:5].[CH2:1]=[O:2]
bonds: broken C1–C5, O2–N3, C4–H6; formed N3–H6
barrier: 70.4 ± 0.6 kcal/mol
reaction energy: -4.7 ± 0.6 kcal/mol

reactant: C1C[CH2:2][N:1]([Br:3])O1
product: C1C[CH:2]=[N:1]O1.[BrH:3]
bonds: broken N1–Br3, C2–H4; formed Br3–H4
barrier: 32.0 ± 2.0 kcal/mol
reaction energy: -9.2 ± 0.5 kcal/mol

reactant: C1C[CH2:2][N:1]([Br:3])O1
product: C1C[CH:2]([Br:3])[NH:1]O1
bonds: broken N1–Br3, C2–H4; formed N1–H4, C2–Br3
barrier: 54.4 ± 0.4 kcal/mol
reaction energy: -12.8 ± 0.4 kcal/mol

reactant: O=[N+:3]([N:1]1OCC[CH2:2]1)[O-:4]
product: C1C[CH:2]=[N:1]O1.O=[N:3][OH:4]
bonds: broken N1–N3, C2–H5; formed O4–H5
barrier: 36.7 ± 0.6 kcal/mol
reaction energy: -7.7 ± 0.6 kcal/mol

reactant: O=[N+:4]([N:3]1CC[CH2:1][O:2]1)[O-:5]
product: O=[N:4][O:5][CH2:1]CC[N:3]=[O:2]
bonds: broken C1–O2, N3–N4; formed C1–O5
barrier: 67.2 ± 0.7 kcal/mol
reaction energy: 2.2 ± 0.6 kcal/mol

reactant: C[Si:3](C)([N:2]1CCC[O:1]1)[CH3:4]
product: C[Si:3]1(C)[O:1]CCC[N:2]1[CH3:4]
bonds: broken O1–N2, Si3–C4; formed O1–Si3, N2–C4
barrier: 45.2 ± 2.1 kcal/mol
reaction energy: -62.4 ± 0.6 kcal/mol

reactant: C[Si](C)(C)[N:1]1C[CH2:2]CO1
product: C[Si](C)(C)[NH+:1]1C[CH-:2]CO1
bonds: broken C2–H3; formed N1–H3
barrier: 72.5 ± 0.6 kcal/mol
reaction energy: 67.6 ± 0.6 kcal/mol

reactant: C[Si](C)(C)[N:1]1OC[CH2:3][CH2:2]1
product: C[Si](C)(C)[NH:1]OC[CH:3]=[CH2:2]
bonds: broken N1–C2, C3–H4; formed N1–H4
barrier: 73.2 ± 0.6 kcal/mol
reaction energy: 12.6 ± 0.6 kcal/mol

reactant: FC(F)(F)[O:3][N:1]1OCC[CH2:2]1
product: C1C[CH:2]=[N:1]O1.FC(F)(F)[OH:3]
bonds: broken N1–O3, C2–H4; formed O3–H4
barrier: 30.9 ± 0.7 kcal/mol
reaction energy: -23.0 ± 0.7 kcal/mol

reactant: FC(F)(F)O[N:3]1CC[CH2:1][O:2]1
product: FC(F)(F)O[NH:3]CC[CH:1]=[O:2]
bonds: broken C1–H4, O2–N3; formed N3–H4
barrier: 56.4 ± 2.1 kcal/mol
reaction energy: -23.6 ± 0.7 kcal/mol

reactant: C1C[O:1][N:2]([SH:3])C1
product: C(C[OH:1])C[N:2]=[S:3]
bonds: broken O1–N2, S3–H4; formed O1–H4
barrier: 36.3 ± 0.4 kcal/mol
reaction energy: -13.3 ± 2.0 kcal/mol

reactant: S[N:1]1CCC[O:2]1
product: [SH+]=[N:1]CCC[O-:2]
bonds: broken N1–O2
barrier: 39.0 ± 2.0 kcal/mol
reaction energy: 37.2 ± 2.0 kcal/mol

reactant: C1C[CH2:3][N:2]([SH:1])O1
product: C1C[CH:3]=[N:2]O1.[SH2:1]
bonds: broken S1–N2, C3–H4; formed S1–H4
barrier: 46.4 ± 2.0 kcal/mol
reaction energy: -4.0 ± 0.4 kcal/mol

reactant: C([N:3]1CC[CH2:1][O:2]1)=[CH2:4]
product: C(=[N:3]\CC[CH:1]=[O:2])/[CH3:4]
bonds: broken C1–H5, O2–N3; formed C4–H5
barrier: 53.0 ± 2.1 kcal/mol
reaction energy: -39.4 ± 0.5 kcal/mol

reactant: C1C[N:3]([CH:4]=[CH2:5])[O:2][CH2:1]1
product: C(C[N:3]1[CH2:4][CH2:5]1)[CH:1]=[O:2]
bonds: broken C1–H6, O2–N3; formed N3–C5, C4–H6
barrier: 68.7 ± 0.5 kcal/mol
reaction energy: -18.8 ± 0.5 kcal/mol

reactant: O=[C:2]([N:1]1CCCO1)[OH:3]
product: C1CO[NH:1]C1.O=[C:2]=[O:3]
bonds: broken N1–C2, O3–H4; formed N1–H4
barrier: 36.1 ± 0.6 kcal/mol
reaction energy: -1.1 ± 0.6 kcal/mol

reactant: OC([N:3]1CC[CH2:1][O:2]1)=[O:4]
product: OC(=[N:3]CC[CH:1]=[O:2])[OH:4]
bonds: broken C1–H5, O2–N3; formed O4–H5
barrier: 59.3 ± 0.6 kcal/mol
reaction energy: -23.9 ± 0.6 kcal/mol

reactant: O=C(O)[N:3]1[O:2][CH2:1][CH2:5][CH2:4]1
product: O=C(O)/[N:3]=[CH:4]\[CH3:5].[CH2:1]=[O:2]
bonds: broken C1–C5, O2–N3, C4–H6; formed C5–H6
barrier: 64.8 ± 0.6 kcal/mol
reaction energy: -5.5 ± 0.6 kcal/mol

reactant: CS[N:2]1CCC[O:1]1
product: C/[S+]=[N:2]/CCC[O-:1]
bonds: broken O1–N2
barrier: 37.1 ± 2.1 kcal/mol
reaction energy: 35.1 ± 2.1 kcal/mol

reactant: C1CO[N:1]([S:2][CH3:3])C1
product: C1CO[NH:1]C1.[S:2]=[CH2:3]
bonds: broken N1–S2, C3–H4; formed N1–H4
barrier: 54.3 ± 0.5 kcal/mol
reaction energy: 20.6 ± 0.5 kcal/mol

reactant: C1C[O:1][N:2]([S:3][CH3:4])C1
product: C(C[O:1][CH3:4])C[N:2]=[S:3]
bonds: broken O1–N2, S3–C4; formed O1–C4
barrier: 70.5 ± 2.1 kcal/mol
reaction energy: -0.2 ± 2.1 kcal/mol